Isomers by computed energy, kcal/mol (gas phase, electronic energies; best shapes found; ±0.4 kcal/mol)

C=C=CCC(C=O)OC  0.0
C#C[C@@H]1C[C@H](OC)CO1  3.1
C#CC(O)CC(=C)OC  3.9
C#C/C=C/C(CO)OC  9.2
CO[C@@H]1COC2=C[C@@H]2C1  29.6